Calculated reaction energies (gas phase, electronic energies; reactants and products apart; closed-shell steps only; ±0.03 eV)

reactant: CC#CC[C:1](=O)[S:2]C.[NH3:3]
product: CC#CC[C:1](=O)[NH2:3].C[SH:2]
bonds: broken C1–S2, N3–H4; formed C1–N3, S2–H4
reaction energy: -0.16 eV

reactant: C[Si](C)(C)C[C:1](=O)[S:2]C.[NH3:3]
product: C[SH:2].C[Si](C)(C)C[C:1](=O)[NH2:3]
bonds: broken C1–S2, N3–H4; formed C1–N3, S2–H4
reaction energy: -0.03 eV

reactant: CSC(=O)C[CH:1]=[O:2].[NH3:3]
product: CSC(=O)C[CH:1]([OH:2])[NH2:3]
bonds: broken N3–H4; formed C1–N3, O2–H4
reaction energy: -0.63 eV

reactant: CS[C:1](CC=O)=[O:2].[NH3:3]
product: CS[C:1](CC=O)([OH:2])[NH2:3]
bonds: broken N3–H4; formed C1–N3, O2–H4
reaction energy: -0.01 eV

reactant: C[S:2][C:1](=O)CC(=O)O.c1ccc([NH2:3])cc1
product: C[SH:2].O=C(O)C[C:1](=O)[NH:3]c1ccccc1
bonds: broken C1–S2, N3–H4; formed C1–N3, S2–H4
reaction energy: -0.25 eV

reactant: C[S:3]C([CH2:1]C1CCC1)=[O:2].F[B:4](F)F
product: C[S+:3](/C(=[CH:1]/C1CCC1)[OH:2])[B-:4](F)(F)F
bonds: broken C1–H5; formed O2–H5, S3–B4
reaction energy: 0.49 eV

reactant: C[C:1](=O)[S:2]C.F[B:3](F)[F:4]
product: C[C:1](=O)[F:4].C[S:2][B:3](F)F
bonds: broken C1–S2, B3–F4; formed C1–F4, S2–B3
reaction energy: 1.41 eV

reactant: CC(=O)[S:1][CH3:2].F[B:3](F)[F:4]
product: CC(=O)[S:1][B:3](F)F.[CH3:2][F:4]
bonds: broken S1–C2, B3–F4; formed S1–B3, C2–F4
reaction energy: 1.69 eV

reactant: CSC(=O)CC[CH:1]=[CH2:2].F[B:3](F)[F:4]
product: CSC(=O)CC[CH:1]([CH2:2][F:4])[B:3](F)F
bonds: broken B3–F4; formed C1–B3, C2–F4
reaction energy: 0.82 eV

reactant: C[S:3][C:1](C[CH2:4]C=[CH2:5])=[O:2].F[B:6](F)F
product: C[S+:3]([C:1]1([OH:2])C[CH:4]=C[CH2:5]1)[B-:6](F)(F)F
bonds: broken C4–H7; formed C1–C5, O2–H7, S3–B6
reaction energy: -0.36 eV

reactant: C[S:3][C:1](CCC=[CH2:4])=[O:2].F[B:5](F)F
product: C[S+:3]([C:1]1([OH:2])CCC=[CH:4]1)[B-:5](F)(F)F
bonds: broken C4–H6; formed C1–C4, O2–H6, S3–B5
reaction energy: -0.39 eV

reactant: CC(C)(C)[CH2:1][C:2](=O)[S:3]C.F[B:4](F)F
product: CC(C)(C)[CH:1]([CH:2]=O)[S+:3](C)[B-:4](F)(F)F
bonds: broken C1–H5, C2–S3; formed C1–S3, C2–H5, S3–B4
reaction energy: 0.37 eV